Computed reactions, easiest found (electronic energies, gas phase; products apart; closed-shell steps only)

reaction, barrier, reaction energy (kcal/mol)
C=C/C=C(/C)CNN>>C/C=C\C(C)=C/NN  43 ± 1  -3 ± 1
C=C/C=C(/C)CNN>>CC1=CCCN(N)C1  52 ± 1  -16 ± 1
C=C/C=C(/C)CNN>>CC1(/C=C\CN)CN1  65 ± 2  -7 ± 1
C=C/C=C(/C)CNN>>C[C@H]1C=CC[C@H]1NN  66 ± 1  -13 ± 1
C=C/C=C(/C)CNN>>C=C/C=C(/C)C=N.N  71 ± 1  -16 ± 1
C=C/C=C(/C)CNN>>C=C[C@H]1NNC[C@H]1C  73 ± 2  -9 ± 1
C=C/C=C(/C)CNN>>C=C(/C=C/C)CNN  89 ± 1  -1 ± 1
CC(=O)OC[SiH2]C1CO1>>C[C@H]1OC[Si@@H]([C@@H]2CO2)O1  49 ± 1  -18 ± 1
CC(=O)OC[SiH2]C1CO1>>C=CO[SiH2]COC(C)=O  50 ± 2  -43 ± 1
CC(=O)OC[SiH2]C1CO1>>CC(=O)OC[SiH2]CC=O  56 ± 2  -28 ± 1
CC(=O)OC[SiH2]C1CO1>>CC(=O)OC/[SiH]=C\CO  62 ± 1  7 ± 1
CC(=O)OC[SiH2]C1CO1>>CC=O.C[C-]1OC[SiH]=[O+]1  75 ± 1  5 ± 1
CC(=O)OC[SiH2]C1CO1>>C=C(O)OC[SiH2]C1CO1  75 ± 1  27 ± 1
CC(=O)OC[SiH2]C1CO1>>C=[SiH]C1CO1.CC(=O)O  80 ± 1  31 ± 1
CNC(C)(C=O)[BH-]1C=[S+]1>>C/N=C(/C)[BH-]1C=[S+]1.[C-]#[O+].[H][H]  68 ± 1  29 ± 1
N#C[SiH2]CCN>>C=C.N#C[SiH2]N  48 ± 1  6 ± 1
N#C[SiH2]CCN>>C=C[SiH2]C#N.N  60 ± 1  17 ± 1
N#C[SiH2]CCN>>N=C1NCC[SiH2]1  73 ± 1  8 ± 1
N#C[SiH2]CCN>>C=CN.N=C=[SiH2]  85 ± 1  75 ± 1
N#C[SiH2]CCN>>C=N.C[SiH2]C#N  104 ± 1  21 ± 1
N#C[SiH2]CCN>>N=C1[SiH2]CC1N  111 ± 1  29 ± 1
O=C1[C@H]2N[Si@@H]12>>[O-]C1=[Si]=[NH+]C1  21 ± 1  -28 ± 1
CC(=O)[SiH2]CS(C)(=O)=O>>C=S(C)(=O)O[SiH2]C(C)=O  31 ± 1  23 ± 1
CC(=O)[SiH2]CS(C)(=O)=O>>CC1(O)OS(C)(=O)=C[SiH2]1  45 ± 1  36 ± 1
CC(=O)[SiH2]CS(C)(=O)=O>>C=S1(=O)C[SiH2]C(C)(O)O1  50 ± 1  43 ± 1
CC(=O)[SiH2]CS(C)(=O)=O>>CC(=O)[SiH2]C=S(C)(=O)O  57 ± 1  32 ± 1
CC(=O)[SiH2]CS(C)(=O)=O>>C=C(O)[SiH2]CS(C)(=O)=O  61 ± 1  4 ± 1
CC(=O)[SiH2]CS(C)(=O)=O>>C=S(=O)(O)C[SiH2]C(C)=O  66 ± 1  49 ± 1
C=N/N=C1/C=NC(N)=CC1>>C=N/N=C1/C=[NH+]C([NH-])=CC1  54 ± 1  36 ± 2
CCP/C(=N\C)C(C)=O>>C=C.CNC(=P)C(C)=O  58 ± 1  22 ± 1
CCP/C(=N\C)C(C)=O>>C=C(O)/C(=N/C)PCC  72 ± 1  8 ± 1
CCP/C(=N\C)C(C)=O>>C=NC(=P)C(C)=O.CC  76 ± 1  26 ± 1